Lowest calculated barriers found (gas phase, no zero-point energy; relative to separate molecules; closed-shell steps only; ±1.8 kJ/mol)

reaction, barrier, reaction energy (kJ/mol)
CC(=O)O.COCC(C)(C)C>>COCC(C)(C)CC(C)(O)O,349,6
CC(=O)O.COCC(C)(C)C>>COCC(C)(C)COC(C)O,463,57